Calculated start, saddle point and product (gas phase, no zero-point energy; ±0.5 kcal/mol)

CNCO/N=C/O → CNCONC=O ([1,3] hydrogen shift)

Reactant (Å):
C -1.063 0.249 -2.169
N -0.730 1.330 -1.249
C 0.272 1.010 -0.306
O -0.172 -0.068 0.546
N 0.897 -0.416 1.385
C 0.537 -1.301 2.219
O 1.409 -1.794 3.117
H -1.463 -0.639 -1.676
H -0.159 -0.038 -2.706
H -1.785 0.608 -2.897
H -1.554 1.685 -0.786
H 0.496 1.872 0.321
H 1.178 0.682 -0.817
H -0.457 -1.724 2.284
H 2.256 -1.360 2.962

Transition state (Å), 40.9 kcal/mol above it:
C -0.722 0.217 -2.330
N -0.638 1.201 -1.260
C 0.211 0.851 -0.192
O -0.268 -0.359 0.456
N 0.642 -0.724 1.438
C 0.301 -1.053 2.652
O 1.352 -1.526 3.213
H -1.151 -0.736 -2.017
H 0.281 0.032 -2.713
H -1.319 0.625 -3.142
H -1.552 1.465 -0.924
H 0.239 1.645 0.555
H 1.218 0.650 -0.560
H -0.672 -0.957 3.116
H 1.740 -1.237 1.935

Product (Å), at -4.0 kcal/mol:
C -0.711 0.244 -2.273
N -0.726 1.128 -1.114
C 0.207 0.809 -0.108
O -0.090 -0.501 0.455
N 0.881 -0.817 1.405
C 0.427 -0.939 2.695
O 1.034 -1.518 3.562
H -0.983 -0.787 -2.041
H 0.291 0.248 -2.700
H -1.395 0.631 -3.024
H -1.654 1.224 -0.731
H 0.169 1.537 0.701
H 1.214 0.772 -0.527
H -0.523 -0.407 2.846
H 1.520 -1.531 1.085

Bond lengths, start to saddle to product (Å; atoms in order): O7–H15 0.96, 1.37, 2.52; N5–H15 2.29, 1.31, 1.01


C[S-].Nc1ccc(CS)cc1 → CS.Nc1ccc(C[S-])cc1 (hydrogen transfer between molecules)

Reactant (Å):
C 0.989 -1.322 0.406
S 0.917 -2.336 -1.109
C 0.758 0.139 0.158
C -0.536 0.622 -0.054
C -0.755 1.967 -0.316
C 0.310 2.866 -0.379
N 0.076 4.244 -0.601
C 1.600 2.393 -0.164
C 1.814 1.043 0.101
H 1.967 -1.477 0.859
H 0.224 -1.715 1.074
H -0.506 -2.483 -1.020
H -1.362 -0.082 -0.031
H -1.765 2.326 -0.478
H 0.849 4.686 -1.073
H -0.768 4.399 -1.131
H 2.438 3.080 -0.202
H 2.825 0.687 0.258
C -1.823 -3.924 0.837
S -2.387 -2.665 -0.354
H -1.984 -3.601 1.867
H -0.755 -4.121 0.706
H -2.353 -4.868 0.694

Transition state (Å), 0.4 kcal/mol above it:
C 0.965 -1.309 0.425
S 0.898 -2.318 -1.094
C 0.744 0.154 0.175
C -0.546 0.647 -0.039
C -0.763 1.992 -0.301
C 0.306 2.886 -0.365
N 0.076 4.266 -0.590
C 1.593 2.407 -0.149
C 1.802 1.055 0.117
H 1.933 -1.462 0.904
H 0.188 -1.684 1.094
H -0.682 -2.503 -0.944
H -1.376 -0.051 -0.016
H -1.771 2.355 -0.465
H 0.852 4.703 -1.065
H -0.765 4.420 -1.125
H 2.434 3.092 -0.189
H 2.813 0.695 0.270
C -1.752 -3.991 0.774
S -2.281 -2.742 -0.438
H -1.916 -3.647 1.796
H -0.685 -4.186 0.638
H -2.295 -4.925 0.634

Product (Å), at -0.9 kcal/mol:
C 0.955 -1.329 0.475
S 1.011 -2.310 -1.066
C 0.747 0.133 0.221
C -0.536 0.650 0.024
C -0.739 1.997 -0.248
C 0.341 2.873 -0.337
N 0.130 4.257 -0.571
C 1.624 2.374 -0.134
C 1.817 1.023 0.140
H 1.886 -1.470 1.028
H 0.139 -1.695 1.108
H -1.082 -2.452 -1.006
H -1.382 -0.026 0.067
H -1.746 2.373 -0.400
H 0.914 4.676 -1.047
H -0.703 4.414 -1.118
H 2.474 3.045 -0.192
H 2.822 0.645 0.276
C -1.737 -3.961 0.666
S -2.373 -2.761 -0.537
H -1.876 -3.604 1.686
H -0.673 -4.076 0.461
H -2.239 -4.919 0.549

Changing bonds at start, saddle and product (Å; atoms numbered as listed): S2–H12 1.43, 1.60, 2.10; H12–S20 2.00, 1.69, 1.41


CC(=N)C1(Cl)CS1 → CC(=N)C(=S)CCl

Reactant (Å):
C -0.386 -0.877 -1.596
C 0.249 0.078 -0.637
N 0.942 1.057 -1.058
C 0.016 -0.195 0.828
Cl 0.876 -1.643 1.361
C -0.087 0.910 1.803
S -1.651 0.050 1.452
H -0.135 -1.904 -1.337
H -1.472 -0.780 -1.546
H -0.048 -0.657 -2.603
H 1.313 1.605 -0.283
H -0.029 1.924 1.432
H 0.325 0.736 2.786

Transition state (Å), 50.2 kcal/mol above it:
C -0.542 -0.888 -1.565
C 0.091 0.132 -0.676
N 0.872 1.018 -1.150
C -0.284 0.057 0.772
Cl 1.371 -1.306 1.446
C 0.268 0.850 1.804
S -1.871 -0.105 1.296
H -0.273 -1.887 -1.221
H -1.627 -0.805 -1.533
H -0.190 -0.740 -2.581
H 1.256 1.621 -0.424
H 0.718 1.822 1.611
H 0.124 0.535 2.821

Product (Å), at -0.1 kcal/mol:
C -0.660 -0.833 -1.600
C -0.052 0.176 -0.679
N 0.763 1.044 -1.141
C -0.469 0.152 0.762
Cl 1.832 -0.815 1.754
C 0.582 0.460 1.792
S -1.999 -0.154 1.203
H -0.408 -1.840 -1.265
H -1.745 -0.751 -1.595
H -0.275 -0.672 -2.602
H 1.111 1.661 -0.409
H 1.087 1.403 1.595
H 0.146 0.474 2.784

Changing bonds at start, saddle and product (Å; atoms numbered as listed): C4–Cl5 1.77, 2.25, 2.69; C6–S7 1.82, 2.40, 2.72; Cl5–C6 2.76, 2.45, 1.79